Calculated relative energies of isomers, kJ/mol (electronic energies, gas phase; best shapes found; from a machine-learned potential, ±3 kJ/mol)

C=CCC(N)=C=C=S  0
C=CSC#CC(=C)N  61
C=[C-][S+]=C=C=C(C)N  257

CCC(C)(N)C#CN=C=O  0
C[C@H]1C(=C=NC=O)[C@@]1(C)N  87
CCC1(N)CC1=C=NC=O  95
CCC1(C)[NH2+][C-]=C1N=C=O  151

O=C(O)CC[N+](=O)[O-]  0
O=NOCCC(=O)O  12
O=C(O)C/C=[N+](\[O-])O  57
O=C(O)C/C=[N+](/[O-])O  65

C/C=C/C(=N)C(=N)CC  0
C/C=C/C(=N)/C(N)=C\C  7
C=C/C(N)=C(N)/C=C/C  15
C=C[C@]1(N)C(=N)[C@@H]1CC  125
C=C[C@H]1C(=N)[C@@]1(N)CC  128